Calculated reactions, lowest barriers found (gas phase, no zero-point energy; reactants and products apart; closed-shell steps only)

product, barrier, reaction energy (kcal/mol)

Start: C=N[C@]1(C)C(=N)CO[C@]1(C)N
C=N/C(C)=C(\N)COC(C)=N	42 ± 1	0 ± 1
C=NC(C)(C(=C)N)C(=N)CO	53 ± 1	14 ± 1
C[C@]12NCN[C@@]1(C)OCC2=N	54 ± 1	-9 ± 1
C/N=C(/C)C(=N)COC(C)=N	54 ± 1	5 ± 1
C=NC(C)(C(C)=N)C(=N)CO	58 ± 1	8 ± 1
C=C(N)OCC(=N)/C(C)=N/C	62 ± 1	10 ± 1
Start: CCNCC(N)=O
CCNCC(=N)O	48 ± 1	13 ± 1
CCN1CC1(N)O	65 ± 1	35 ± 1
CCN/C=C(\N)O	68 ± 1	24 ± 1
C=C(N)O.CC=N	74 ± 1	36 ± 1
C=C.NCC(N)=O	75 ± 1	21 ± 1
N.O=C1CCNC1	87 ± 1	20 ± 1
CCNC.N=C=O	98 ± 1	19 ± 1
Start: Cl[C@H]1NN2P[C@@H]12
ClC1C=NPN1	35 ± 2	-63 ± 1
N[C@H](Cl)[C@H]1N=P1	37 ± 1	-35 ± 1
Start: C=N/C(F)=C(\N)[C@H](C)[Si@H](N)S
C=N[C@@H](F)C(=[NH2+])[C@H](C)[Si@H](N)[S-]	23 ± 1	6 ± 1
C/N=C(/F)C(=N)[C@H](C)[Si@H](N)S	35 ± 1	-1 ± 1
C/N=C(\F)[C@@]1(N)[C@H](C)[Si@]1(N)S	58 ± 1	9 ± 1
C/N=C(F)/C(N)=C(/C)[SiH](N)S	76 ± 1	-7 ± 1
Start: F/C(Cl)=C1\CC1(Cl)Br
FC(Cl)(Br)C1=C(Cl)C1	55 ± 2	13 ± 1
FC(Cl)=C=C(Cl)CBr	61 ± 2	-5 ± 1
FC(Cl)(Cl)C1=C(Br)C1	61 ± 1	13 ± 1
F/C(Cl)=C\C=C(/Cl)Br	79 ± 1	-24 ± 1
Start: CC1(C)NCC(N)(O)CO1
CC1(C)NCC(=O)CO1.N	40 ± 1	12 ± 1
CC1(C)NCC(N)=CO1.O	56 ± 1	15 ± 1
CC1(C)NCC(=N)CO1.O	59 ± 1	16 ± 1
C=C(C)OCC(N)(O)CN	79 ± 1	17 ± 1
CNC(C)(C)OCC(=N)O	97 ± 1	8 ± 1
COC(C)(C)NCC(=N)O	99 ± 1	9 ± 1
Start: C=N/C(C)=C/O.C=NOCO
C=NOCO[C@H](O)[C@@H](C)N=C	54 ± 1	-15 ± 1
C=NOC(O)C/N=C(/C)CO	61 ± 1	-23 ± 1
Start: C/N=N\C=N/O.CO/C=C\N=S
C=NN(/C=N\O)SN/C=C\OC	26 ± 2	-36 ± 2
C/N=N\C=N/O/[SH]=N/C=C\OC	31 ± 2	8 ± 2
C/N=N\C=N/OC(CN=S)OC	45 ± 2	-10 ± 2
C/N=N\C(=N/O)S/N=C/COC	50 ± 2	-31 ± 2